[1,3] shift of a group, calculated reaction energy and barrier (gas phase, no zero-point energy; closed-shell steps only; machine-learned potential)

reaction energy, barrier in kJ/mol
- CO/C=C\[O-] → CC([O-])C=O: -54 ± 1, 147 ± 8
- COC(N=O)P(C)C → CO/C=N/OP(C)C: -125 ± 2, 154 ± 2
- CC#CC(=O)SC(=O)Cl → CC(=C=C=O)SC(=O)Cl: 2 ± 3, 170 ± 3
- C#CC(C=O)COC → COCC=C=CC=O: -25 ± 1, 233 ± 2
- CCCC/C(C)=C(/Cl)SC → CCCCC(C)(C)C(=S)Cl: -17 ± 3, 294 ± 9
- CCC(Cl)/C(=C\F)OC → CC[C@H](Cl)C(=O)[C@H](C)F: -106 ± 3, 314 ± 3